Computed reactant, transition state and product (gas phase, electronic energies; from a machine-learned potential, ±0.6 kcal/mol)

CN[C@@H](SS)[C@H]1CO1 → C/N=C/C1CO1.SS

Start (Å)
C -0.713 -2.236 -0.201
N -0.057 -1.011 -0.635
C -0.179 0.088 0.267
S 0.930 -0.182 1.736
S 0.276 1.195 3.096
C 0.155 1.418 -0.360
C 0.727 1.536 -1.700
O -0.655 1.815 -1.461
H -0.373 -2.596 0.774
H -0.539 -3.012 -0.943
H -1.786 -2.058 -0.148
H 0.909 -1.175 -0.883
H -1.200 0.120 0.651
H -0.662 0.449 3.699
H 0.348 2.210 0.355
H 0.903 0.642 -2.282
H 1.333 2.399 -1.938

Saddle point (Å), 38.3 kcal/mol above the start
C -0.740 -2.257 0.112
N -0.334 -0.914 -0.282
C -1.161 0.079 -0.289
S 1.022 0.238 1.709
S 2.750 0.734 2.694
C -0.754 1.437 -0.709
C 0.334 1.627 -1.653
O -1.027 1.683 -2.103
H -0.598 -2.368 1.184
H -0.120 -2.977 -0.412
H -1.783 -2.407 -0.152
H 0.676 -0.655 -0.054
H -2.205 -0.117 -0.070
H 2.640 -0.088 3.749
H -1.034 2.240 -0.043
H 0.896 0.772 -2.005
H 0.856 2.573 -1.652

Product (Å), 13.8 kcal/mol from the start
C -1.029 -2.110 0.577
N -0.660 -0.738 0.284
C -1.399 -0.088 -0.514
S 1.876 0.780 2.073
S 3.342 0.175 0.768
C -1.084 1.314 -0.891
C 0.290 1.718 -1.157
O -0.625 1.475 -2.238
H -1.153 -2.220 1.653
H -0.211 -2.761 0.275
H -1.947 -2.423 0.072
H 0.832 0.219 1.422
H -2.291 -0.533 -0.970
H 3.635 -1.007 1.329
H -1.807 2.062 -0.581
H 1.075 0.982 -1.050
H 0.573 2.754 -1.026

Changing bonds at start, saddle and product (Å; atoms numbered as listed): N2–H12 1.01, 1.07, 2.11; C3–S4 1.86, 2.96, 4.26; S4–H12 2.80, 2.01, 1.35


F[C@]1(Br)CC[C@H]2P[C@H]21 → FC1=CC(PBr)CC1

Start (Å)
F -1.475 -0.807 1.485
C -1.171 -0.237 0.268
Br -2.843 -0.138 -0.722
C -0.122 -1.091 -0.427
C 1.209 -0.558 0.127
C 0.943 0.901 0.465
P 0.261 2.052 -0.820
C -0.548 1.102 0.540
H -0.297 -2.139 -0.201
H -0.191 -0.962 -1.503
H 2.030 -0.695 -0.574
H 1.462 -1.083 1.049
H 1.578 1.375 1.201
H 0.074 1.086 -1.830
H -1.010 1.684 1.326

Saddle point (Å), 43.1 kcal/mol above the start
F -2.128 -0.752 0.979
C -1.016 -0.299 0.513
Br -2.682 0.880 -1.646
C -0.063 -1.215 -0.174
C 1.306 -0.531 0.052
C 0.995 0.922 0.435
P -0.011 1.854 -0.758
C -0.482 0.922 0.880
H -0.126 -2.193 0.302
H -0.358 -1.337 -1.215
H 1.940 -0.585 -0.830
H 1.824 -1.025 0.872
H 1.674 1.431 1.108
H -0.016 0.836 -1.719
H -0.959 1.584 1.584

Product (Å), -12.6 kcal/mol from the start
F -1.906 -1.621 1.258
C -0.898 -0.873 0.802
Br -1.393 3.299 -0.889
C 0.232 -1.538 0.093
C 1.222 -0.371 -0.083
C 0.413 0.933 0.189
P 0.150 1.785 -1.437
C -0.829 0.452 0.876
H 0.652 -2.357 0.675
H -0.106 -1.953 -0.858
H 1.690 -0.375 -1.069
H 2.022 -0.446 0.649
H 0.985 1.633 0.801
H -0.763 0.823 -1.932
H -1.572 1.099 1.311

Bond lengths, start to saddle to product (Å; atoms in order): C2–Br3 1.95, 2.97, 4.53; P7–C8 1.85, 1.94, 2.84; Br3–P7 3.80, 2.98, 2.23


C=NOCC(=C)CC → C=C(CC)CCN=O ([3,3] sigmatropic shift)

Start (Å)
C -1.413 -2.236 1.834
N -0.478 -1.376 1.756
O -0.967 -0.158 1.286
C 0.134 0.729 1.088
C 0.967 0.355 -0.105
C 2.297 0.344 -0.018
C 0.231 0.034 -1.375
C -0.689 1.161 -1.839
H -2.433 -2.012 1.543
H -1.139 -3.209 2.212
H 0.743 0.764 1.990
H -0.340 1.700 0.940
H 2.915 0.122 -0.877
H 2.800 0.555 0.916
H -0.366 -0.867 -1.215
H 0.960 -0.198 -2.152
H -1.481 1.345 -1.113
H -1.161 0.907 -2.785
H -0.130 2.086 -1.976

Saddle point (Å), 38.0 kcal/mol above the start
C 0.229 -2.000 1.227
N -0.239 -1.295 2.268
O -1.168 -0.460 1.866
C -0.271 0.983 1.159
C 0.342 0.325 0.087
C 1.343 -0.594 0.416
C -0.387 0.227 -1.225
C -0.387 1.542 -2.000
H -0.414 -2.178 0.370
H 0.940 -2.776 1.485
H 0.304 1.211 2.044
H -1.119 1.628 0.978
H 1.811 -1.166 -0.378
H 1.980 -0.392 1.266
H -1.416 -0.085 -1.029
H 0.071 -0.556 -1.834
H -0.855 2.335 -1.417
H -0.940 1.441 -2.933
H 0.629 1.856 -2.233

Product (Å), 4.6 kcal/mol from the start
C 0.169 -1.933 1.038
N -0.672 -1.413 2.141
O -1.851 -1.401 1.881
C 0.713 1.574 0.703
C 0.525 0.398 0.100
C 1.171 -0.850 0.642
C -0.322 0.222 -1.132
C -0.847 1.505 -1.755
H -0.471 -2.250 0.215
H 0.698 -2.790 1.455
H 1.316 1.646 1.598
H 0.271 2.485 0.330
H 1.834 -1.280 -0.114
H 1.783 -0.601 1.508
H -1.170 -0.422 -0.881
H 0.260 -0.336 -1.871
H -1.486 2.047 -1.059
H -1.438 1.282 -2.641
H -0.031 2.164 -2.048

Changing bonds at start, saddle and product (Å; atoms numbered as listed): O3–C4 1.43, 1.84, 4.10; C1–C6 4.88, 1.97, 1.53